Computed reactions, easiest found (electronic energies, gas phase; reactants and products apart; closed-shell steps only)

C[C@H]1C=C(N=C=S)[C@@H](C)CS1
1. C[C@H]1CS[C@@H](C)[C@H]2C(=S)N=C21; activation energy 45.2 ± 0.8 kcal/mol, ΔE +22.4 ± 0.8 kcal/mol
2. C/C=C(/C=C/C)N=C=S.C=S; activation energy 50.2 ± 0.8 kcal/mol, ΔE +43.2 ± 0.8 kcal/mol
3. C[C@@H]1SC[C@@]2(C)/C(=N\C=S)[C@@H]12; activation energy 69.1 ± 0.8 kcal/mol, ΔE +42.3 ± 0.8 kcal/mol
4. C/C=C/[C@H](N=C=S)[C@@H](C)C=S; activation energy 70.3 ± 0.8 kcal/mol, ΔE +24.0 ± 0.8 kcal/mol
5. C[C@H]1C[C@@]2(N=C=S)C[C@H]2CS1; activation energy 82.9 ± 2.1 kcal/mol, ΔE +12.2 ± 0.8 kcal/mol
6. C=CCSC(C)C=C=NC=S; activation energy 87.2 ± 0.8 kcal/mol, ΔE +56.8 ± 0.8 kcal/mol
CN1C[C@]12CC[C@H](O)OS2
1. CN1CC1(CCC=O)SO; activation energy 45.5 ± 0.7 kcal/mol, ΔE +3.1 ± 0.7 kcal/mol
2. CNCC1=CCC(O)OS1; activation energy 62.7 ± 0.7 kcal/mol, ΔE -13.8 ± 0.7 kcal/mol
3. CN1CC1(C/C=C/O)SO; activation energy 63.5 ± 0.7 kcal/mol, ΔE +11.8 ± 0.7 kcal/mol
4. CN1CC12CC=COS2.O; activation energy 78.6 ± 0.7 kcal/mol, ΔE +15.3 ± 0.7 kcal/mol
5. CCC1(SOC=O)CN1C; activation energy 82.1 ± 0.7 kcal/mol, ΔE -3.7 ± 0.7 kcal/mol
C=C(SSS)N(N)C=O
1. CC1(N(N)C=O)SS1=S; activation energy 27.0 ± 0.6 kcal/mol, ΔE +7.2 ± 0.6 kcal/mol
2. NN(C=O)C(=S)CSS; activation energy 41.6 ± 0.7 kcal/mol, ΔE -1.7 ± 0.6 kcal/mol
CC(C)(N)N=N.CN(C)SC#N
1. CN(C)SC(=N)/N=N/C(C)(C)N; activation energy 50.5 ± 0.9 kcal/mol, ΔE -12.7 ± 0.8 kcal/mol
C[C@H](O)[C@@H]1CN1C(O)O
1. C[C@H](O)[C@@H]1CN1.O=CO; activation energy 41.6 ± 0.6 kcal/mol, ΔE +3.0 ± 0.6 kcal/mol
2. C[C@H](O)[C@@H]1CN1C=O.O; activation energy 44.7 ± 0.6 kcal/mol, ΔE +5.5 ± 0.6 kcal/mol
3. [CH2-]/[N+](=C\C(C)O)C(O)O; activation energy 50.6 ± 0.7 kcal/mol, ΔE +29.5 ± 0.6 kcal/mol
4. C[C@H](O)[C@H](CO)/N=C\O; activation energy 61.6 ± 0.6 kcal/mol, ΔE -14.9 ± 0.6 kcal/mol
5. C/C(O)=C\CNC(O)O; activation energy 72.3 ± 0.6 kcal/mol, ΔE -10.5 ± 0.6 kcal/mol
6. C=CC1CN1C(O)O.O; activation energy 76.0 ± 0.6 kcal/mol, ΔE +18.6 ± 0.6 kcal/mol
C#CC(C)C(C)=N
1. C#C/C(C)=C(\C)N; activation energy 62.9 ± 0.5 kcal/mol, ΔE -3.1 ± 0.5 kcal/mol
2. C=C=CC.C=C=N; activation energy 73.0 ± 0.5 kcal/mol, ΔE +32.1 ± 0.5 kcal/mol
3. CC=C=CC(C)=N; activation energy 79.7 ± 0.5 kcal/mol, ΔE -5.2 ± 0.5 kcal/mol
4. C#CCC.CC#N; activation energy 95.2 ± 0.5 kcal/mol, ΔE +4.9 ± 0.5 kcal/mol
5. C.C#CC(C)C#N; activation energy 101.2 ± 0.5 kcal/mol, ΔE +7.7 ± 0.5 kcal/mol